Calculated reactions (gas phase, no zero-point energy; relative to separate molecules; ±0.8 kcal/mol)

{"reactant": "C=C=C1SC1=S.O=C1OCC1=S", "reactions_kcal_mol": [{"product": "C=C1C(=C=S)SSC12COC2=O", "barrier": 0.7}, {"product": "O=C1OC=C1SC/C=C1/SC1=S", "barrier": 30.6, "type": "addition"}]}